Easiest calculated reactions found for C#CCC#C, by partner (electronic energies, gas phase; relative to separate molecules; closed-shell steps only; machine-learned potential, ±0.5 kcal/mol)

hydrogen fluoride: C#CCC(=C)F, barrier 47 kcal/mol, ΔE -30 kcal/mol
N,N-dimethylvinylamine: C#CC=C=CC(C)N(C)C, barrier 30 kcal/mol, ΔE -25 kcal/mol
ethanol: C#CCC(=C)OCC, barrier 46 kcal/mol, ΔE -37 kcal/mol
hydrazine: C#CCC(=C)NN, barrier 62 kcal/mol, ΔE -43 kcal/mol
ammonia: C=C1C/C1=C/N, barrier 59 kcal/mol, ΔE -23 kcal/mol
methanethiol: C#CCC(=C)SC, barrier 51 kcal/mol, ΔE -38 kcal/mol